[R]C=C with hydrogen chloride (addition): calculated barriers against R (electronic energies, gas phase; relative to separate molecules; lowest routes found; from a machine-learned potential, ±0.5 kcal/mol)

R = 2-furyl: C=Cc1ccco1.Cl → ClCCc1ccco1

barrier, kcal/mol
C=CCC(C)=O.Cl → CC(=O)CCCCl: 40
C=C.Cl → CCCl: 41
C=CC(C)=O.Cl → CC(=O)CCCl: 42
C=Cc1ccc(C)cc1.Cl → Cc1ccc(CCCl)cc1: 42
C=Cc1cccs1.Cl → ClCCc1cccs1: 45
C=Cc1ccco1.Cl → ClCCc1ccco1: 45
C#CC=C.Cl → C#CCCCl: 45
C=CN(C)C.Cl → CN(C)CCCl: 47
C=C[N+](=O)[O-].Cl → O=[N+]([O-])CCCl: 47
C=COc1ccccc1.Cl → ClCCOc1ccccc1: 48
C=CO.Cl → OCCCl: 49